Loss of water: 6 computed examples (electronic energies, gas phase; products apart; closed-shell steps only)

(reaction energy, barrier; kJ/mol)
CC(F)N(O)CC(=N)C(=O)F>>CC(F)/N=C/C(=N)C(=O)F.O  -101 ± 3  248 ± 3
NCC1(O)C=COC1>>NCc1ccoc1.O  -4 ± 2  265 ± 2
C/C=C\CC(C)(O)CC>>C/C=C\C/C(C)=C/C.O  64 ± 2  299 ± 2
OCCC(O)[SiH3]>>C=CC(O)[SiH3].O  53 ± 2  301 ± 2
CC[C@](O)(COC)[C@H](C)O>>C=CC(O)(CC)COC.O  74 ± 2  305 ± 2
CC[C@](O)(COC)[C@H](C)O>>C/C=C(/COC)C(C)O.O  80 ± 2  332 ± 2